Calculated relative energies of isomers, kcal/mol (gas phase, electronic energies; best shapes found; ±0.4 kcal/mol)

C[C@H]1COC(=O)C[C@@H]1C < CC(=O)/C(C)=C(/C)CO < C=C(C(C)=O)C(C)CO < C[C@H]1CO[C@]2(O)C[C@]12C < C=C(O)C(=C)C(C)CO < C[C@@H](CO)[C@@]1(C)CC1=O
0.0, 23.1, 23.2, 34.6, 38.3, 50.5